Easiest reactions found, calculated (gas phase, no zero-point energy; relative to the pair in contact; products in contact)

reaction, reaction energy, barrier (eV)
N#CC/C=C\C=O.[BH4-]>>B.N#CCC/C=C\[O-],0.08 ± 0.02,0.33 ± 0.02
N#CC/C=C\C=O.[BH4-]>>B.C/C=C\C=O.[C-]#N,1.04 ± 0.02,2.08 ± 0.02
C=C[O-].CC(=O)CN>>C=C([O-])CN.C=CO,0.27 ± 0.02,0.40 ± 0.02
C=C[O-].CC(=O)CN>>C/C([O-])=C/N.C=CO,0.62 ± 0.02,0.67 ± 0.02
C=C[O-].CC(=O)CN>>C/C([O-])=C/N.CC=O,0.08 ± 0.02,0.79 ± 0.03
C=C[O-].CC(=O)CN>>C=C([O-])CN.CC=O,0.03 ± 0.02,0.82 ± 0.02
N#CCCN.[NH4+]>>N.N#CCC[NH3+],0.17 ± 0.02,0.19 ± 0.02
N#CCCN.[NH4+]>>CC=[NH2+].N.[C-]#[NH+],1.24 ± 0.02,3.81 ± 0.02
C#CC/C=C/C=O.C[S-]>>C#C/C=C\C=C/[O-].CS,-0.48 ± 0.03,0.13 ± 0.03
C#CC/C=C/C=O.C[S-]>>CS/C=[C-]\C/C=C/C=O,0.38 ± 0.03,0.63 ± 0.03
C#CC/C=C/C=O.C[S-]>>[CH-]=C(C/C=C/C=O)SC,0.28 ± 0.03,0.78 ± 0.03
C#CC/C=C/C=O.C[S-]>>C#CC/C=C/[CH-]O.C=S,1.65 ± 0.09,1.73 ± 0.09
NCc1ccc(F)cc1.O=[N+]=O>>NCC1=C[C@H]2O[N+](=O)[C@@H]1C=C2F,-0.10 ± 0.04,0.48 ± 0.04
O=C/C=C\C(F)(F)F.[O-]O>>[O-]C(/C=C\C(F)(F)F)OO,-0.98 ± 0.03,0.11 ± 0.03
O=C/C=C\C(F)(F)F.[O-]O>>O=[C-]/C=C\C(F)(F)F.OO,0.20 ± 0.03,0.48 ± 0.03
COC/C=C\C=O.[C-]#N>>COC/C=C\C([O-])C#N,-0.05 ± 0.03,0.25 ± 0.03
COC/C=C\C=O.[C-]#N>>COCC(C#N)/C=C\[O-],-0.83 ± 0.03,0.31 ± 0.03
COC/C=C\C=O.[C-]#N>>C#N.CO/C=C/C=C\[O-],-0.44 ± 0.03,0.72 ± 0.03
COC/C=C\C=O.[C-]#N>>COC(/C=C\[O-])CC#N,-0.97 ± 0.03,1.50 ± 0.03
COC/C=C\C=O.[C-]#N>>CC#N.O=C/C=C\C[O-],-0.14 ± 0.03,1.53 ± 0.03
NCc1ccco1.[Br-]>>NC/C([O-])=C/C=C/Br,1.43 ± 0.03,2.28 ± 0.02
NCc1ccco1.[Br-]>>NC/C(Br)=C\C=C/[O-],1.54 ± 0.03,2.73 ± 0.02
NCc1ccco1.[Br-]>>Br[CH-]c1ccco1.N,2.46 ± 0.03,4.09 ± 0.09